Isomers, calculated energies in kcal/mol (gas phase, no zero-point energy; best shapes found; ±0.6 kcal/mol)

isomer,energy
C[Si]1(C)CCC(S)C1=O,0.0
CC[Si](C)(C)C(=O)C=S,16.4
CC[Si](C)(C)C(O)=C=S,23.6